Addition: 25 computed examples (gas phase, no zero-point energy; relative to separate molecules; closed-shell steps only)

(reaction energy; kJ/mol)
CBC.O/C=C/CO>>CB(C)C(O)CCO  -118 ± 2
CNC.NC(=O)/C=C/O>>CN(C)C(O)/C=C(/N)O  -19 ± 3
C=P.O/C=C/c1cccs1>>CPC(C=O)c1cccs1  -144 ± 3
C=CC(=C)C.O/C=C/Br>>C=C(C)[C@H](C)[C@@H](Br)C=O  -133 ± 3
C=CC=C.O/C=C/C1CC1>>C=C[C@H](C)[C@H](C=O)C1CC1  -122 ± 2
C=COC.NC/C=C/O>>CO[C@H](C)[C@@H](C=O)CN  -125 ± 3
C=COC.CS/C=C\O>>CO[C@H](C)[C@H](C=O)SC  -116 ± 3
O/C=C/c1ccc(Cl)cc1.c1ccoc1>>O=C[C@H](c1ccc(Cl)cc1)[C@@H]1C=COC1  -49 ± 4
C=CO.CC(=O)O>>C=COC(C)(O)O  +16 ± 1
O/C=C\C1CO1.c1cc[nH]c1>>O=C[C@@H]([C@H]1C=CNC1)[C@@H]1CO1  -4 ± 3
C=CN(C)C.CS/C=C\O>>CSC(C=O)CCN(C)C  -107 ± 3
Nc1ccccc1.O/C=C\C(F)F>>NC1=CC=C[C@H]([C@H](C=O)C(F)F)C1  +4 ± 4
C=P.O=C(O)C/C=C/O>>O=C(O)C/C=C/OCP  -59 ± 3
OC(F)[SiH3].SC1=NCC1>>O[C@H](F)[SiH2]N1CC[C@H]1S  -158 ± 3
CC(=O)O.CP(C)/C=C/O>>CC(=O)OC(CO)P(C)C  -36 ± 3
O/C=C/Cl.S>>OC(S)CCl  -95 ± 1
BO.CC(C)/C=C/O>>BOC(O)CC(C)C  -75 ± 2
CCO.O/C=C/C(F)(F)F>>CCOC(O)CC(F)(F)F  -92 ± 3
C=C1BC=NO1.CPC(C)CCl>>C[C@H](CCl)P(C)C[C@@H]1BC=NO1  -87 ± 4
NCC(N)=C=S.O/C=C/NS>>NC(=C=S)CNC(O)CNS  -84 ± 3
C=C/C=C/OC.NC/C=C/O>>COC/C=C/CC(C=O)CN  -100 ± 3
O/C=C\F.S>>OCC(F)S  -87 ± 2
CC(C)(C)/C=C/O.[SiH4]>>CC(C)(C)CC(O)[SiH3]  -90 ± 2
CS(=O)/C=C\O.O=CO>>C[S+]([CH-]CO)OC(=O)O  +1 ± 3
CC/C(Cl)=N/C.N=C(O)CO>>CCC(Cl)N(C)OC(=N)CO  +102 ± 3